Loss of isocyanic acid: 10 computed examples (gas phase, electronic energies; products apart; closed-shell steps only; machine-learned potential, ±0.6 kcal/mol)

barrier, reaction energy in kcal/mol
N#COC(S)C=S → N=C=O.S=C=CS: 36.7, -11.7
O=C=NC1CCB(O)C1 → N=C=O.OB1C=CCC1: 61.6, 13.8
CC(C)(CN)C(N)=O → CC(C)CN.N=C=O: 90.8, 19.8
O=C=NC1(Cl)CCCO1 → ClC1=CCCO1.N=C=O: 53.5, 22.6
CC(C)(/N=C/O)C(N)=O → CC(C)/N=C/O.N=C=O: 91.1, 17.4
NC(=O)C1CCC(=O)N1 → N=C=O.O=C1CCCN1: 89.4, 17.8
NC(=O)O[SiH]1CCCC1 → N=C=O.O[SiH]1CCCC1: 56.9, 22.7
CCNC(=S)N=C=O → CCN=C=S.N=C=O: 48.7, 13.4
O=C=NC1CCB(O)C1 → N=C=O.OB1CC=CC1: 66.5, 30.0
N#COC(S)C=S → N=C=O.S=CC=S: 20.7, -15.6